Easiest reactions found, calculated (electronic energies, gas phase; reactants and products apart; closed-shell steps only; machine-learned potential)

**C=C1CCNN1.CC(C)NO**

| product | barrier (kJ/mol) | reaction energy (kJ/mol) | kind |
|---|---|---|---|
| CC(C)N(O)C1(C)CCNN1 | 198 ± 3 | -78 ± 3 | addition |

---

**C#CPCOC.O=CC1NCN1**

| product | barrier (kJ/mol) | reaction energy (kJ/mol) | kind |
|---|---|---|---|
| COCP=C=CC(O)C1NCN1 | 103 ± 4 | -91 ± 4 | addition |
| COC[PH]#CC[C@@H]1N[C@H](C=O)N1 | 265 ± 9 | 52 ± 4 | addition |

---

**C=C1ON[C@](N)(C(C)=S)[C@@H]1C**

| product | barrier (kJ/mol) | reaction energy (kJ/mol) | kind |
|---|---|---|---|
| C=C1ON=C(C(C)=S)C1C.N | 215 ± 3 | -3 ± 3 | loss of ammonia |

---

**C=C1OC1OCC(C)=N**

| product | barrier (kJ/mol) | reaction energy (kJ/mol) | kind |
|---|---|---|---|
| CC(=N)CCC(=O)C=O | 219 ± 9 | -185 ± 3 |  |
| C=CC(=O)OCC(C)=N | 255 ± 3 | -203 ± 3 |  |
| C=C(N)COC1OC1=C | 293 ± 3 | 21 ± 3 | [1,3] hydrogen shift |

---

**C/C(=C/F)C1CC=C1F**

| product | barrier (kJ/mol) | reaction energy (kJ/mol) | kind |
|---|---|---|---|
| C=C/C(F)=C/C(C)=C\F | 128 ± 3 | -56 ± 3 | ring opening |

---

**CC1=C=CCOC1=N**

| product | barrier (kJ/mol) | reaction energy (kJ/mol) | kind |
|---|---|---|---|
| C=CC#CC.N=C=O | 111 ± 2 | -86 ± 2 | retro-[4+2] cycloaddition |
| C#CC(C)=C=N.C=O | 198 ± 3 | 88 ± 2 | retro-[4+2] cycloaddition |
| CC(=C=N)C#CCO | 339 ± 2 | 3 ± 2 |  |

---

**CCC(=O)[C@]1(C(C)=N)C[Si@@H]1N**

| product | barrier (kJ/mol) | reaction energy (kJ/mol) | kind |
|---|---|---|---|
| CCC(=O)C(C[SiH]=N)C(C)=N | 228 ± 3 | 85 ± 3 |  |
| CC#N.CCC(=O)/C(C)=[SiH]\N | 266 ± 3 | 61 ± 3 |  |
| CCC(=O)C(C)([SiH]=N)C(C)=N | 298 ± 3 | 81 ± 3 |  |
| CC#N.CCC(=O)[C@@H]1C[Si@@H]1N | 341 ± 4 | 25 ± 3 |  |

---

**C=C(N)/C(O)=C\C=O**

| product | barrier (kJ/mol) | reaction energy (kJ/mol) | kind |
|---|---|---|---|
| CC(=N)C(=O)/C=C\O | 103 ± 2 | -59 ± 2 |  |
| CC(=[NH2+])C(=O)/C=C/[O-] | 137 ± 2 | 19 ± 2 | [1,4] hydrogen shift |
| C/C(N)=C(/O)C=C=O | 143 ± 3 | 10 ± 2 | [1,5] hydrogen shift |
| NC1=C(O)[C@H]2O[C@H]2C1 | 153 ± 2 | 49 ± 2 |  |
| NC1=C(O)CC(=O)C1 | 187 ± 2 | -74 ± 2 |  |
| N=C1CC(O)C=C1O | 206 ± 2 | -58 ± 2 |  |
| C=C1NC(O)C=C1O | 230 ± 2 | -25 ± 2 |  |

---

**CC/C(O)=C1/CCB[SiH2]1**

| product | barrier (kJ/mol) | reaction energy (kJ/mol) | kind |
|---|---|---|---|
| CCC(=O)C1CCB[SiH2]1 | 250 ± 3 | -45 ± 3 | [1,3] hydrogen shift |
| C=C([SiH2]BC)C(=O)CC | 263 ± 9 | 22 ± 3 |  |
| CC=C=C1CCB[SiH2]1.O | 347 ± 3 | 119 ± 3 | loss of water |

---

**CC(=S)OC(Cl)=C=O**

| product | barrier (kJ/mol) | reaction energy (kJ/mol) | kind |
|---|---|---|---|
| C[C]SC(=O)C(=O)Cl | 142 ± 2 | 81 ± 2 | [2,3] sigmatropic shift |
| CC(=O)SC(Cl)=C=O | 193 ± 9 | -98 ± 2 | [1,3] shift of a group |
| C=C=S.O=CC(=O)Cl | 203 ± 3 | 10 ± 2 |  |

---

**O=C=C1CN1C(=O)C#CCl**

| product | barrier (kJ/mol) | reaction energy (kJ/mol) | kind |
|---|---|---|---|
| O=C1C(Cl)=C=C([O-])[N+]2=C1C2 | 86 ± 3 | 52 ± 9 | ring closure (ring of 6) |
| C=C(N=C=O)C(=O)C#CCl | 134 ± 3 | -236 ± 3 |  |

---

**CC(=N)CC#CN**

| product | barrier (kJ/mol) | reaction energy (kJ/mol) | kind |
|---|---|---|---|
| C=C=CN.CC#N | 179 ± 2 | 23 ± 2 |  |
| CC1(N)CC1=C=N | 181 ± 2 | 49 ± 2 |  |
| CC1=NC(N)=CC1 | 259 ± 2 | -159 ± 2 |  |
| CC(=N)CC=C=N | 319 ± 2 | -44 ± 2 |  |